Easiest reactions found, calculated (electronic energies, gas phase; reactants and products apart; closed-shell steps only; machine-learned potential)

From PC1=CCO1

| product | reaction energy (kcal/mol) | barrier (kcal/mol) | kind |
|---|---|---|---|
| C=CC(=O)P | -25.3 ± 0.3 | 28.2 ± 0.3 | ring opening |
| OCC=C=P | -6.1 ± 0.3 | 60.2 ± 0.3 |  |
| PC1=[O+][CH-]C1 | +43.1 ± 0.4 | 62.2 ± 0.3 | [1,2] hydrogen shift |
| P=C1CCO1 | -10.1 ± 0.3 | 72.5 ± 0.3 | [1,3] hydrogen shift |
| C#CP.C=O | +17.7 ± 0.3 | 74.2 ± 0.4 | retro-[2+2] cycloaddition |

From CO/N=N\CN(C)C

| product | reaction energy (kcal/mol) | barrier (kcal/mol) | kind |
|---|---|---|---|
| COCN(C)C.N#N | -66.8 ± 0.6 | 17.8 ± 0.6 | loss of nitrogen |
| C.CN(C)/C=N/N=O | -1.6 ± 0.6 | 75.8 ± 0.6 | loss of methane |

From C=C/C=C/[Si](C)(C)C.c1ccoc1

| product | reaction energy (kcal/mol) | barrier (kcal/mol) | kind |
|---|---|---|---|
| C[Si](C)(C)/C=C/[C@@H]1C[C@@H]2C=C[C@H]1O2 | -9.3 ± 0.9 | 23.7 ± 1.0 | [4+2] cycloaddition |
| C[Si](C)(C)[C@@H]1C=CC[C@H]2C=CO[C@H]21 | -22.1 ± 0.9 | 30.1 ± 0.9 | [4+2] cycloaddition |

From C/C(=C/CN)C1CCC1

| product | reaction energy (kcal/mol) | barrier (kcal/mol) | kind |
|---|---|---|---|
| CCC/C=C(C)/C=C/N | -14.6 ± 0.6 | 60.8 ± 0.6 |  |

From C/C=C/C#N.C=CC=C

| product | reaction energy (kcal/mol) | barrier (kcal/mol) | kind |
|---|---|---|---|
| C[C@@H]1CC=CC[C@H]1C#N | -42.9 ± 0.6 | 22.1 ± 0.6 | [4+2] cycloaddition |
| C/C=C/C1=NCC=CC1 | -23.4 ± 0.6 | 31.3 ± 0.7 | [4+2] cycloaddition |
| C=C[C@@H]1CN=C=C[C@@H]1C | +23.0 ± 0.7 | 43.6 ± 0.7 | [4+2] cycloaddition |
| C=C[C@@H]1CN=C=C[C@H]1C | +21.4 ± 0.6 | 45.5 ± 0.6 | [4+2] cycloaddition |

From C/C=C\CCl

| product | reaction energy (kcal/mol) | barrier (kcal/mol) | kind |
|---|---|---|---|
| C=CC=C.Cl | +15.4 ± 0.3 | 45.8 ± 0.4 | loss of hydrogen chloride |
| C=CC(C)Cl | -1.4 ± 0.3 | 51.3 ± 0.3 | [1,3] shift of a group |
| C=C=CC.Cl | +28.2 ± 0.4 | 64.5 ± 2.0 | loss of hydrogen chloride |
| C=C/C=C/Cl.[H][H] | +33.4 ± 0.3 | 68.0 ± 0.3 | loss of hydrogen |

From C/C=C/CCO.NO

| product | reaction energy (kcal/mol) | barrier (kcal/mol) | kind |
|---|---|---|---|
| CCC(CCO)ON | -16.8 ± 0.6 | 51.6 ± 0.6 | addition |

From C/C=C1\OCP(N)O1

| product | reaction energy (kcal/mol) | barrier (kcal/mol) | kind |
|---|---|---|---|
| CCC(=O)OCP=N | +14.4 ± 0.6 | 49.0 ± 0.6 |  |
| C/C=C(/O)OCP=N | +39.2 ± 0.6 | 57.6 ± 0.6 |  |
| C/C=C(/O)O/C=P\N | +35.0 ± 0.6 | 68.8 ± 0.6 |  |
| CC#COCP(N)O | +37.0 ± 0.6 | 79.2 ± 0.6 |  |
| C/C=C(\OC)OP=N | +20.4 ± 0.6 | 112.0 ± 0.6 |  |

From C/C=C\C=O.Nc1ccccc1

| product | reaction energy (kcal/mol) | barrier (kcal/mol) | kind |
|---|---|---|---|
| C[C@@H]1[C@H](C=O)[C@H]2C=C[C@@H]1C(N)=C2 | +3.8 ± 0.9 | 32.7 ± 0.8 | [4+2] cycloaddition |
| C[C@@H]1[C@H](C=O)[C@H]2C=C[C@]1(N)C=C2 | +8.7 ± 0.8 | 34.7 ± 0.8 | [4+2] cycloaddition |
| C[C@@H]1C=CO[C@H]2C(N)=CC=C[C@@H]12 | +2.9 ± 0.9 | 40.1 ± 0.9 | [4+2] cycloaddition |
| CC[C@@H](C=O)[C@@H]1C=CC=CC1=N | +5.0 ± 0.8 | 41.9 ± 0.8 | addition |
| CC[C@@H](C=O)[C@H]1C=CC=CC1=N | +4.9 ± 0.8 | 45.5 ± 0.9 | addition |
| C[C@@H](C=C=O)[C@@]1(N)C=CC=CC1 | +15.4 ± 0.9 | 64.8 ± 2.2 | addition |

From CC1C(=O)N=C=C1F

| product | reaction energy (kcal/mol) | barrier (kcal/mol) | kind |
|---|---|---|---|
| C/C=C(\F)C#N.[C-]#[O+] | -57.8 ± 2.1 | 6.6 ± 2.1 | retro-[4+1] cycloaddition |

From C=C/C=C/[SiH3].CN(C)C

| product | reaction energy (kcal/mol) | barrier (kcal/mol) | kind |
|---|---|---|---|
| CN(C)CC/C=C\C[SiH3] | -20.0 ± 0.6 | 62.8 ± 0.6 | addition |
| CC(/C=C/[SiH3])CN(C)C | -21.4 ± 0.6 | 66.9 ± 0.6 |  |
| C=C/C=C/[SiH2]CN(C)C.[H][H] | +7.5 ± 0.6 | 72.7 ± 0.6 |  |
| C=C[C@@H]([C@@H](C)[SiH3])N(C)C | -15.4 ± 0.6 | 74.2 ± 0.6 |  |
| C.C=C/C=C/[SiH2]N(C)C | -28.4 ± 0.6 | 82.7 ± 0.6 |  |

From NCC#CC1=C(N)CC1

| product | reaction energy (kcal/mol) | barrier (kcal/mol) | kind |
|---|---|---|---|
| C=C(N)C(=C)C#CCN | -3.5 ± 0.6 | 36.4 ± 0.6 | ring opening |
| N=C1CCC1=C=CCN | +0.9 ± 0.6 | 44.5 ± 0.6 | [1,5] hydrogen shift |
| NC=C=C=C1CCC1N | +11.1 ± 0.6 | 75.2 ± 0.6 | [1,5] hydrogen shift |
| C#CC1=C(N)CC1.C=N | +25.3 ± 0.6 | 81.2 ± 0.7 |  |
| NCC=C=C1[C@@H]2C[C@]12N | +36.4 ± 0.6 | 82.7 ± 0.6 |  |
| CCC(=C=N)C#CCN | +4.6 ± 0.6 | 92.7 ± 0.6 |  |